Easiest reactions found, calculated (gas phase, electronic energies; reactants and products apart; closed-shell steps only)

From CC[C@@](C)([SiH3])[C@@H](C)O
  C=CC(C)([SiH3])CC.O   barrier 68.2 ± 0.6 kcal/mol   energy change +13.0 ± 0.6 kcal/mol
  CC[C@](C)(O)[C@H](C)[SiH3]   barrier 84.9 ± 0.6 kcal/mol   energy change -0.8 ± 0.6 kcal/mol
  CC=O.CCC(C)[SiH3]   barrier 85.8 ± 0.6 kcal/mol   energy change +12.9 ± 0.6 kcal/mol
  C.CCC(C)([SiH3])C=O   barrier 86.7 ± 0.6 kcal/mol   energy change +8.2 ± 0.6 kcal/mol


From C=NCNOC(=O)O
  C=NC=N.O=C(O)O   barrier 37.8 ± 0.6 kcal/mol   energy change -28.9 ± 0.6 kcal/mol
  C=NCNO.O=C=O   barrier 46.4 ± 0.6 kcal/mol   energy change -1.4 ± 0.6 kcal/mol
  C=NCN=O.O[C]O   barrier 89.4 ± 0.6 kcal/mol   energy change +78.3 ± 0.6 kcal/mol


From CC(C)(S)C(O)O
  CC(C)(S)C=O.O   barrier 38.4 ± 0.5 kcal/mol   energy change +12.5 ± 0.5 kcal/mol
  C=C(C)C(O)O.S   barrier 66.9 ± 0.5 kcal/mol   energy change +26.3 ± 0.5 kcal/mol
  CC(C)C(=O)O.S   barrier 75.2 ± 0.5 kcal/mol   energy change -3.0 ± 0.5 kcal/mol
  CC(C)(O)C(O)S   barrier 76.0 ± 0.5 kcal/mol   energy change +6.3 ± 0.5 kcal/mol
  CC(C)=C(O)O.S   barrier 78.3 ± 2.1 kcal/mol   energy change +23.2 ± 0.5 kcal/mol
  CC(C)S.O=CO   barrier 84.2 ± 0.5 kcal/mol   energy change +5.6 ± 0.5 kcal/mol


From CC1(C)PC1N.CC1=NBON1
  C/C(N)=N/BOPC(C)(C)C=N   barrier 46.7 ± 2.2 kcal/mol   energy change -66.2 ± 0.8 kcal/mol


From CCO/C(=N\OP(N)F)NC
  CCO/C(=N\C)NOP(N)F   barrier 44.5 ± 0.8 kcal/mol   energy change +6.7 ± 0.8 kcal/mol
  C=C.CNC(=O)NOP(N)F   barrier 45.5 ± 0.8 kcal/mol   energy change +6.0 ± 0.8 kcal/mol
  CCO/C(=N\OP=N)NC.F   barrier 51.6 ± 0.8 kcal/mol   energy change +43.4 ± 0.8 kcal/mol
  CCO.CNC1=NOP(F)N1   barrier 57.4 ± 0.8 kcal/mol   energy change +1.6 ± 0.8 kcal/mol
  CC[NH+](C)/C([O-])=N/OP(N)F   barrier 64.8 ± 0.8 kcal/mol   energy change +5.7 ± 0.8 kcal/mol
  CCO/C(=N\O)NC.N=PF   barrier 83.4 ± 0.8 kcal/mol   energy change +41.2 ± 0.8 kcal/mol


From CCC#CC#COCC
  C=C.CCC#CC=C=O   barrier 33.7 ± 0.4 kcal/mol   energy change -7.7 ± 0.4 kcal/mol


From C=N/C(C)=C\S.CS/C=C\C=O
  C=N[C@@](C)(C=S)[C@H](C=O)CSC   barrier 26.2 ± 0.8 kcal/mol   energy change -14.2 ± 0.8 kcal/mol
  CSC(/C=C/[O-])C/N=C(\C)C=[SH+]   barrier 29.0 ± 2.2 kcal/mol   energy change +19.6 ± 2.2 kcal/mol


From CCC(=C=C=S)C(C)O
  CC=O.CCC#CC=S   barrier 48.7 ± 0.6 kcal/mol   energy change +18.0 ± 0.6 kcal/mol
  CC/C(C#CS)=C(/C)O   barrier 54.4 ± 0.6 kcal/mol   energy change -2.4 ± 0.6 kcal/mol
  C/C=C(\C#CS)C(C)O   barrier 56.9 ± 0.6 kcal/mol   energy change +2.7 ± 0.6 kcal/mol
  C=CO.CCC#CC=S   barrier 61.4 ± 0.6 kcal/mol   energy change +27.3 ± 0.6 kcal/mol
  CCC1=C=C(S)OC1C   barrier 66.2 ± 0.6 kcal/mol   energy change +19.9 ± 0.6 kcal/mol
  C=CC(=C=C=S)CC.O   barrier 69.6 ± 0.6 kcal/mol   energy change +10.6 ± 0.6 kcal/mol
  CC(O)C1(C#CS)CC1   barrier 74.2 ± 0.7 kcal/mol   energy change +11.3 ± 0.6 kcal/mol
  CCC1=CC(=S)OC1C   barrier 88.8 ± 0.6 kcal/mol   energy change -40.4 ± 0.6 kcal/mol


From C=C1C[C@@H]2CCCC[C@H]12
  CC1=C[C@@H]2CCCC[C@H]12   barrier 96.6 ± 0.4 kcal/mol   energy change +2.5 ± 0.4 kcal/mol


From C=C1O[C@@H]1[C@](C)(O)C(C)=S
  C=C1O[C@]2(C)S[C@H]1[C@]2(C)O   barrier 21.6 ± 0.8 kcal/mol   energy change -25.9 ± 0.8 kcal/mol
  CC(=S)[C@@]1(C)O[C@]2(C)O[C@@H]21   barrier 52.5 ± 0.7 kcal/mol   energy change -1.6 ± 0.7 kcal/mol
  C=C1O[C@@H]1[C@](C)(O)C(=C)S   barrier 60.8 ± 0.7 kcal/mol   energy change +5.2 ± 0.7 kcal/mol


From C=C[SiH](C)S.CC1=C(N)NO1
  C[C@@H]([Si@H](C)S)[C@@]1(C)ONC1=N   barrier 23.4 ± 0.8 kcal/mol   energy change -38.6 ± 0.8 kcal/mol
  C[C@@H]([Si@H](C)S)[C@@]1(C)ON=C1N   barrier 24.6 ± 0.8 kcal/mol   energy change -44.3 ± 0.8 kcal/mol


From C/C=C(\CCC)C[C@@H]1O[C@@H]1C
  C=CC(O)C/C(=C/C)CCC   barrier 63.2 ± 0.5 kcal/mol   energy change -7.1 ± 0.5 kcal/mol
  C=CC(=C)C[C@@H]1O[C@@H]1C.CC   barrier 80.1 ± 2.0 kcal/mol   energy change +21.3 ± 0.5 kcal/mol